Loss of acetone, calculated (gas phase, no zero-point energy; closed-shell steps only; from a machine-learned potential)

barrier in kcal/mol
C=C(C)OC(C)C(C)=S → C=CC(C)=S.CC(C)=O: 42.6 ± 0.6
C[C@H]1CC[C@@H]1C(C)(C)O → CC(C)=O.CC1CCC1: 89.4 ± 0.4
CS/C(C)=C(/CF)C(C)(C)O → CC(C)=O.CS/C(C)=C/CF: 85.7 ± 0.8
CCSC(C)=O → C=S.CC(C)=O: 97.2 ± 0.4